Calculated relative energies of isomers, kJ/mol (gas phase, no zero-point energy; best shapes found; from a machine-learned potential, ±3 kJ/mol)

CCC1(Cl)CCC(S)=C1O < C/C=C1\CC[C@@H](S)[C@@]1(O)Cl < CCC1=C(O)C(S)(Cl)CC1 ≈ C=C1SC[C@@H](CC)[C@@]1(O)Cl < C=C1S[C@@](C)(CC)[C@]1(O)Cl < C=C(S)C(O)(Cl)C(=C)CC
0, 16, 18, 18, 75, 106

CP(O)N(F)OC(N)=O < CP1OC(N)(O)ON1F < CP(O)N(F)OC(=N)O
0, 40, 70

CC1(CS)OC/C(=N\O)O1 < CC1(O/C(CO)=N/O)CS1 < C=C(CS)O/C(CO)=N/O
0, 67, 84

O=C=NCCC#CO < N=C(O)C1CC1=C=O < O=C1NC1CC#CO < OC#CCC1N=C1O
0, 2, 152, 191